Loss of hydrogen fluoride, calculated reaction energy (gas phase, no zero-point energy; products apart; closed-shell steps only; from a machine-learned potential, ±0.6 kcal/mol)

reaction energy in kcal/mol
CN[C@H](C)C[C@@](N)(F)C(C)C | CNC(C)CC(=N)C(C)C.F | 15.7
O=C1CNC1(F)S | F.O=C1CN=C1S | 7.4
CNC(F)COC=N | C/N=C/COC=N.F | 13.8
CC(C)C(N)(F)C1=CN1 | CC(C)=C(N)C1=CN1.F | 10.6
C=C(OC)C(O)(F)CC | C=C(OC)/C(O)=C/C.F | 16.6
COPC(C)F | C=CPOC.F | 13.2
CC(C)C[C@H](F)[C@@H](O)BN | CC(C)/C=C\C(O)BN.F | 20.1
CC(=S)C(F)(CCl)C(C)=S | CC(=S)C(=CCl)C(C)=S.F | 9.7
C[C@]1(F)N=CC[C@@H]1F | CC1=C(F)CC=N1.F | 16.8
C[C@H]1C[C@@H](F)CP1 | C[C@H]1C[C@@H]2CP21.F | 24.8